Addition: 25 computed examples (gas phase, no zero-point energy; relative to separate molecules; closed-shell steps only; from a machine-learned potential)

barrier in kcal/mol
CC(=O)Nc1ccccc1.O=CO>>CC(O)(Nc1ccccc1)OC=O  13 ± 1
CC(=O)CCC(N)=O.Cl>>CC(=O)CCC(N)(O)Cl  15 ± 1
C=P.CC(C)CC(N)=O>>CPOC(=N)CC(C)C  17 ± 1
CC(=O)Nc1ccncc1.Cl>>CC(O)(Cl)Nc1ccncc1  18 ± 1
FC1=NC1Br.S=CC1CC=N1>>F[C@]1([C@@H](S)[C@H]2CC=N2)N=C1Br  26 ± 1
C=[N+](C)[O-].CC(=O)NCO>>CC(=O)N(CO)CN(C)O  26 ± 1
C=P.CC(=O)NNC(C)=O>>CPO/C(C)=N\NC(C)=O  29 ± 1
CN1C(=O)C1=S.FC(F)(S)Cl>>CN1C(=O)C1(S)SC(F)(F)Cl  31 ± 1
C#CCNC(C)=O.C=COC>>COCCC=C=CNC(C)=O  31 ± 1
C=CNC(C)=O.C=CO>>C=CNC(C)(O)OC=C  32 ± 1
BOCN=O.C=C=CBr>>BO/C=N/OC(Br)C=C  33 ± 1
Br.C=CCC(N)=O>>NC(=O)CCCBr  36 ± 1
Br.NC(=O)CCc1ccccc1>>NC(=O)CCC1=CC=CCC1Br  36 ± 1
C=COC.CC(=O)CC(N)=O>>COC(C)OC(=N)CC(C)=O  38 ± 1
C=COC.NC(=O)C[SiH3]>>COC(C)OC(=N)C[SiH3]  38 ± 1
NC(=O)CC1CC1.O>>NC(O)(O)CC1CC1  42 ± 1
CCSC(C)=O.NCOC=S>>CCSC(C)(O)NCOC=S  43 ± 1
C=CC(=C)OC.NC(=O)CCl>>C/C=C(\CC(Cl)C(N)=O)OC  51 ± 2
CC(N)=O.c1cc[nH]c1>>C=C(N)OC1CC=CN1  54 ± 1
CC(=O)NN.c1c[nH]cn1>>C=C(NN)OC1CNC=N1  61 ± 1
CC(=O)NC(F)F.c1cc[nH]c1>>CC(=O)NC(F)(F)C1C=CCN1  66 ± 1
C=CCNC(C)=O.CS>>C=CCNC(C)(O)CS  69 ± 1
Cc1c[nH]sc1=O.N=C/C(Cl)=C\O>>CC1=CNS[C@H]1O[C@@](Cl)(C=N)C=O  73 ± 1
CN(C)C.N#CCCC(N)=O>>CN(C)CC(N)(O)CCC#N  83 ± 1
C=CN(C)C.NC(=O)Cc1cccs1>>CN(C)CCNC(=O)Cc1cccs1  84 ± 1